Loss of propene: 6 computed examples (gas phase, electronic energies; products apart; closed-shell steps only)

(barrier, reaction energy; kcal/mol)
C=CC(CF)N(C)C#N | C=CC.N#C/N=C/CF | 83.0 ± 2.1 | 16.4 ± 0.6
C=CCN1CCCOC1 | C1=NCOCC1.C=CC | 51.7 ± 0.6 | 10.8 ± 0.6
C=CCC(C)(CCl)ON | C=C(CCl)ON.C=CC | 63.1 ± 0.7 | 24.9 ± 0.6
C=C=C/N=C/CC(C)C | C=C=C/N=C/C.C=CC | 78.9 ± 2.1 | 24.1 ± 0.6
CC(C)S/C(Cl)=C/CF | C=CC.FCCC(=S)Cl | 45.9 ± 0.6 | 20.2 ± 0.6
C=CCC(CCl)C(=O)O | C=CC.O=C(O)/C=C/Cl | 56.6 ± 0.6 | 23.4 ± 0.6